Easiest reactions found, calculated (gas phase, electronic energies; products apart; ±3 kJ/mol)

Start: FC1CON=C(S)OP1
1. FC1CONC(=S)OP1; activation energy 131 kJ/mol   energy change -24 kJ/mol  ([1,3] hydrogen shift)
2. OPC(F)CON=C=S; activation energy 182 kJ/mol   energy change 24 kJ/mol
3. F.SC1=NOCC=PO1; activation energy 226 kJ/mol   energy change 18 kJ/mol  (loss of hydrogen fluoride)
4. FC1CO/C(=N/S)OP1; activation energy 271 kJ/mol   energy change -117 kJ/mol
5. F.Sc1nocc[pH]o1; activation energy 277 kJ/mol   energy change 40 kJ/mol  (loss of hydrogen fluoride)
6. [O-]P1C(F)CO/[N+]1=C/S; activation energy 285 kJ/mol   energy change -39 kJ/mol
7. O=C(S)NO/C=C\PF; activation energy 295 kJ/mol   energy change -61 kJ/mol
8. C=C(F)PO/C(S)=N\O; activation energy 299 kJ/mol   energy change 23 kJ/mol